Easiest reactions found, calculated (gas phase, no zero-point energy; reactants and products apart; ±0.6 kcal/mol)

CCC1=C(C)N1OC
* C=O.CCC1=NC1C, ΔE = -36.4 kcal/mol, activation energy 16.0 kcal/mol
* C=O.CCC1N=C1C, ΔE = -36.4 kcal/mol, activation energy 16.9 kcal/mol
* C=C1N=C1CC.CO, ΔE = -22.4 kcal/mol, activation energy 32.4 kcal/mol

CCC1NC1=O.ClC1=NC1Cl
* CC[C@@H]1N=C1O[C@]1(Cl)N[C@H]1Cl, ΔE = -10.6 kcal/mol, activation energy 24.3 kcal/mol
* CCC1=C(O[C@@]2(Cl)N[C@@H]2Cl)N1, ΔE = 24.6 kcal/mol, activation energy 56.6 kcal/mol